Loss of isocyanic acid: 10 computed examples (gas phase, electronic energies; products apart; closed-shell steps only)

(reaction energy; kJ/mol)
NC(=O)C(Cc1ccc(Cl)cc1)N=O → N=C=O.[O-]/[NH+]=C\Cc1ccc(Cl)cc1: 42 ± 4
C/C=C(\F)OC#N → CC#CF.N=C=O: 79 ± 2
NC(=O)CBc1ccco1 → CBc1ccco1.N=C=O: 66 ± 3
C#CCCC(N=O)C(N)=O → C#CCC/C=N/O.N=C=O: 0 ± 3
O=C=NC(S)S → N=C=O.S=CS: 26 ± 2
CSCC(N=O)C(N)=O → CSC/C=N/O.N=C=O: -10 ± 3
BCC(N)=O → BC.N=C=O: 63 ± 2
NC(=O)CBCO → CBCO.N=C=O: 78 ± 2
NBCC(N)=O → CBN.N=C=O: 79 ± 2
NC(=O)C[Si]1(N)CO1 → C[Si]1(N)CO1.N=C=O: 73 ± 2